Calculated reactions (gas phase, electronic energies; relative to the pair in contact; ±0.6 kcal/mol)

**Sc1ccc[nH]1.[C-]#N**

| product | barrier (kcal/mol) | kind |
|---|---|---|
| C#N.[S-]c1ccc[nH]1 | 2.1 | hydrogen transfer between molecules |

**CSc1ccc[nH]1.[C-]#N**

| product | barrier (kcal/mol) | kind |
|---|---|---|
| C#N.CSc1ccc[n-]1 | 4.6 | hydrogen transfer between molecules |
| CC#N.[S-]c1ccc[nH]1 | 32.5 | substitution at carbon |
| C[S-].N#Cc1ccc[nH]1 | 47.5 | substitution at carbon |
| CS[C-]1NC=CC1C#N | 53.9 | addition |